Calculated reaction energies (electronic energies, gas phase; products apart; machine-learned potential, ±0.5 kcal/mol)

# O=C(O)CC1CN1

| product | reaction energy (kcal/mol) |
|---|---|
| C=[NH+][CH-]CC(=O)O | 22.1 |
| [CH2-]/[NH+]=C/CC(=O)O | 22.6 |
| [CH2-]/[NH+]=C\CC(=O)O | 21.0 |
| NC/C=C/C(=O)O | -11.2 |
| NC/C=C\C(=O)O | -9.4 |
| C1=NC1.C=C(O)O | 58.5 |
| OC1(O)CC2CN21 | 26.1 |
| C/N=C/CC(=O)O | -12.4 |
| C=C(O)OCC=N | 20.1 |
| C=NCCC(=O)O | -9.1 |
| O.O=C1CC2CN12 | 33.2 |
| OC(O)=CC1CN1 | 17.9 |
| CC1CN1.O=C=O | -5.0 |
| O.O=C=CC1CN1 | 37.9 |
| C1=NC1.CC(=O)O | 31.5 |